Isomers by computed energy, kcal/mol (gas phase, electronic energies; best shapes found; machine-learned potential, ±0.6 kcal/mol)

CC(C)(C)CC(=O)NCC(N)=O < CC(C)(C)CC(=O)NC(=O)CN < CC(C)(C)/C=C(\O)NCC(N)=O
0.0, 11.6, 27.5

CC[C@]1(N)S[C@H]1C < CC[C@]1(N)S[C@@H]1C < CCC(=N)C(C)S < C/C=C(\N)C(C)S < C[C@H]1S[C@@H](C)[C@@H]1N < C/C=C(\N)CCS
0.0, 0.3, 0.6, 1.8, 1.9, 4.5

C#CCNC(=O)CO < C=C1CN1C(=O)CO < C#CCN/C(O)=C\O < C#CCNC1(O)CO1 < C#CC[NH2+]/C([O-])=C/O
0.0, 11.9, 27.0, 35.4, 45.7

O=C1NC(=O)C(F)N1 < NC(=O)C(F)N=C=O < O=C1NC(O)=NC1F < O=C1N=C(O)NC1F < NC(F)C(=O)N=C=O < NC(=O)NC(F)=C=O
0.0, 14.4, 17.7, 19.1, 21.3, 45.0

CN(C)C(=O)CO < CNC(=O)COC < C/N=C(/O)COC < COCC(=N)OC < CN/C(O)=C\OC < CNC1(O)COC1 < C[NH2+]/C([O-])=C\OC
0.0, 4.3, 21.5, 21.9, 33.2, 33.8, 49.4

CC/C=C/C1NC(=O)NC1=O < O=C1NC(=O)C(C2CCC2)N1 < O=C1NC(O)=NC1C1CCC1 < NC(=O)C(N=C=O)C1CCC1 < NC(=O)NC(=O)C=C1CCC1 < NC(C(=O)N=C=O)C1CCC1 < O=CNC(=O)/N=C\C1CCC1 < NC(=O)NC(=C=O)C1CCC1
0.0, 3.6, 19.5, 19.6, 21.5, 30.8, 34.6, 40.5